Calculated reaction energies (electronic energies, gas phase; reactants and products apart; closed-shell steps only; ±3 kJ/mol)

CC(=O)CC[Si](C)(C)Cl.CC(=O)O

| product | reaction energy (kJ/mol) |
|---|---|
| CC(=O)OC(C)(O)CC[Si](C)(C)Cl | -39 |

C=C(N)C(=C)C(C)(Cl)CS

| product | reaction energy (kJ/mol) |
|---|---|
| C=C1[C@@](C)(Cl)CS[C@]1(C)N | -71 |
| C=C(N)/C(C)=C(\C)Cl.C=S | +107 |
| C=C(N)[C@@]1(C)SC[C@]1(C)Cl | -27 |
| C=C(N)C(=C)C(=C)CS.Cl | +75 |
| C[C@](Cl)(CS)[C@]1(C)CC1=N | +69 |
| C=C(Cl)CS.C=C=C(C)N | +168 |
| C=C(N)C(=C)C(C)Cl.C=S | +115 |

COCC(C)=S.N#CCN

| product | reaction energy (kJ/mol) |
|---|---|
| COCC(C)(S)N=C=CN | +45 |
| COCC(C)SNCC#N | -39 |

Br.C[Si](C)(Cl)CC1CO1

| product | reaction energy (kJ/mol) |
|---|---|
| COC(Br)C[Si](C)(C)Cl | -111 |
| C=O.C[Si](C)(Cl)CCBr | -46 |
| C[Si](C)(Cl)CCOCBr | -94 |

CS.C[Si](C)(Cl)CBr

| product | reaction energy (kJ/mol) |
|---|---|
| C.CS[Si](C)(Cl)CBr | -63 |
| CBr.CS[Si](C)(C)Cl | -62 |

C=CCNCS.O=c1[nH]c(F)co1

| product | reaction energy (kJ/mol) |
|---|---|
| C[C@@H](CNCS)[C@H]1OC(=O)N=C1F | -152 |
| C=CCN(CS)C1(O)NC(F)=CO1 | +25 |
| CC(CNCS)n1c(F)coc1=O | -102 |